Lowest calculated barriers found (electronic energies, gas phase; reactants and products apart; closed-shell steps only)

product, barrier, reaction energy (kcal/mol)

COC(=O)C(C)(C)F
C=C(C)C(=O)OC.F	61.0 ± 0.6	12.9 ± 0.6  (loss of hydrogen fluoride)
COC1(F)OC1(C)C	70.3 ± 0.6	29.3 ± 0.6
CC1(C)COC1=O.F	87.0 ± 0.6	10.8 ± 0.6  (loss of hydrogen fluoride)
COC(C)(C)C(=O)F	89.3 ± 0.6	7.9 ± 0.6
CC(C)(F)C1(O)CO1	91.6 ± 0.6	26.0 ± 0.6


BrCN=C1CC1.C#CC(=O)OC
C=C(C(=O)OC)C1(/N=C/Br)CC1	29.3 ± 0.8	-55.7 ± 0.8  (addition)
COC(O)=C=CC(Br)N=C1CC1	68.5 ± 0.8	-1.8 ± 0.8  (addition)
C#CC(=O)O/C(CCC)=N\CBr	84.3 ± 0.8	-45.7 ± 0.8


N#CCCOB(O)O
C=CC#N.OB(O)O	66.1 ± 0.6	21.1 ± 0.6
OB1N=C(O)CCO1	75.2 ± 0.6	3.7 ± 0.6
N#CCC=O.OBO	75.7 ± 0.6	49.6 ± 0.6
C#N.C=COB(O)O	90.3 ± 2.1	24.0 ± 0.6  (loss of hydrogen cyanide)
N=C=CCOB(O)O	91.9 ± 0.6	26.8 ± 0.6
N#C/C=C\OB(O)O.[H][H]	110.3 ± 0.6	27.9 ± 0.6  (loss of hydrogen)


CC[Si](C)(S)Br.NC1=C(Cl)SN1
CC[Si](C)(Br)S[S+]1NC(N)[C-]1Cl	21.0 ± 0.9	11.2 ± 0.9  (addition)


C=C1OCCCC1F
C=CCC(F)C(C)=O	60.8 ± 0.6	-1.5 ± 0.6
C=CCC(F)C(=C)O	76.6 ± 0.6	10.5 ± 0.6
O=C1CCCCC1F	78.7 ± 2.1	-19.5 ± 0.6  ([1,3] shift of a group)
CC1=[O+][CH-]CCC1F	80.8 ± 2.1	42.2 ± 0.6  ([1,4] hydrogen shift)
C#CC(F)CCCO	84.5 ± 0.6	30.0 ± 0.6
C=CC(F)CCC=O	100.7 ± 0.6	3.2 ± 0.6


C=CCC(C)/C(S)=C(\O)C=C
C=C[C@@]1(O)C(=S)[C@@H](C)C[C@H]1C	32.3 ± 0.8	-19.7 ± 0.8
C=C[C@@]1(O)CCC[C@@H](C)C1=S	41.5 ± 0.8	-19.0 ± 0.8
C=CC(=O)[C@@]1(S)CCC[C@@H]1C	41.7 ± 0.8	-25.0 ± 0.8
C.C=CC/C=C(/S)C(=O)C=C	69.1 ± 0.8	14.0 ± 0.8  (loss of methane)
C=CC[C@@H]1C[C@@]1(S)/C(O)=C\C	80.1 ± 0.8	9.5 ± 0.8
C=C/C(O)=C(\S)[C@H]1C[C@H](C)C1	80.4 ± 2.1	3.0 ± 0.8